Calculated reaction energies (gas phase, electronic energies; products apart; closed-shell steps only)

CC(Br)COCN
* Br.C/C=C\OCN, ΔE 0.80 ± 0.02 eV
* Br.C=CCOCN, ΔE 1.02 ± 0.02 eV
* Br.C/C=C/OCN, ΔE 0.76 ± 0.02 eV
* CCC(Br)OCN, ΔE -0.17 ± 0.02 eV
* C=N.CC(Br)CO, ΔE 0.72 ± 0.02 eV
* C=N.CC(Br)C=O.[H][H], ΔE 1.91 ± 0.02 eV
* C=O.CC(Br)CN, ΔE 0.60 ± 0.02 eV
* NCOCCCBr, ΔE 0.00 ± 0.02 eV

---

O=C1CNC=C2NCN12
* C=[NH+]C1=CNCC([O-])=N1, ΔE 0.25 ± 0.03 eV
* [O-]C1=CNCC2=[N+]1CN2, ΔE 1.65 ± 0.03 eV
* O=CC/N=C\C1=NCN1, ΔE 0.91 ± 0.03 eV
* O=C1CNC=C2[N-]C[NH+]12, ΔE 2.22 ± 0.03 eV

---

C[C@@H]1S[C@]1(N[O-])[S+]=O
* C[C@@H]1S[C@]1(N=O)SO, ΔE -0.62 ± 0.09 eV
* C/C=[S+]\C(N[O-])=S=O, ΔE 0.66 ± 0.09 eV